Isomers, calculated energies in kcal/mol (electronic energies, gas phase; best shapes found; ±0.5 kcal/mol)

isomer,energy
CC(CBr)C(=P)Br,0.0
C/C(Br)=C(/P)CBr,0.0
C/C(CBr)=C(/P)Br,0.5
C=C(C)C(P)(Br)Br,6.5
C[C@@]1(Br)C[C@@]1(P)Br,10.3